Calculated relative energies of isomers, kcal/mol (gas phase, no zero-point energy; best shapes found)

C[C@@]12CC[C@@](O)(CO1)C2  0.0
COC1(C)CCC(=O)C1  1.5 ± 0.4
COC1(C)CC=C(O)C1  14.4 ± 0.4
COC(C)(C)CC=C=O  23.4 ± 0.4
C=C(O)C/C=C(\C)OC  27.7 ± 0.4

CC1=N[C@@H](S)C(=O)[C@H](N)[C@H]1F  0.0
C[C@@H]1N=CSC(=O)[C@H](N)[C@H]1F  0.1 ± 0.8
C=C1N[C@@H](S)C(=O)[C@H](N)[C@H]1F  4.2 ± 0.8
CC1=[NH+][C@@H]([S-])C(=O)[C@H](N)[C@H]1F  18.0 ± 0.8
CC(=N/C(S)C=O)/C(F)=C/N  22.7 ± 0.8

[CH2+]/C=C/C1CCCCC1  0.0
C=CCC1C[CH+]CCC1  9.4 ± 0.4
C=CCC1CC[CH+]CC1  9.8 ± 0.4
C=CCC1[CH+]CCCC1  11.7 ± 0.4

CC(C)SC1CCOC1  0.0
C=CC(O)CSC(C)C  6.2 ± 0.6
C=CC(CO)SC(C)C  7.3 ± 0.6

NC(C=O)OP  0.0
O[C@@H]1N[C@H]1OP  18.9 ± 0.4
O[CH-]/[NH+]=C/OP  55.6 ± 0.5

CC(=O)C(N)=C=S  0.0
CSC1=C(N)C1=O  17.3 ± 0.5
COC1=C(N)C1=S  31.9 ± 0.5
COC1=C(S)C1=N  48.0 ± 0.5
COC1=C(N)S[C]1  64.7 ± 0.5
COC1=C(N)[C]S1  68.5 ± 0.5

C=C1CC(=O)SC1Br  0.0
O=C1S[C@@H](Br)[C@@H]2C[C@H]12  4.8 ± 0.6
O=C[C@H]1C[C@H]1C(=S)Br  30.9 ± 0.6
O=C1C2CC2[CH-][S+]1Br  34.7 ± 0.6
O=C=C1C[C@H]1[C@@H](S)Br  45.7 ± 0.6
OC1=C2C[C@H]2[C@H](Br)S1  57.2 ± 0.6

C1CC[C+](C2CO2)CC1  0.0
[CH+]1CCCC[C@H]1[C@@H]1CO1  11.8 ± 0.4
[CH+]1CCC(C2CO2)CC1  15.5 ± 0.4
[CH+]1CCC[C@@H]([C@@H]2CO2)C1  18.9 ± 0.4

C=CC1=COC(C)=[O+]C1  0.0
CC(=O)/[O+]=C\C1=CCC1  18.4 ± 0.4
C=C(O)/[O+]=C\C1=CCC1  39.5 ± 0.4

CCC(=C=C(C)F)C=O  0.0
CCC#CC(C)(F)C=O  3.7 ± 0.6
CC=C=C1[C@@H](O)[C@]1(C)F  30.4 ± 0.6
CCC1=C=C(C)C(F)O1  32.7 ± 0.6